Easiest reactions found, calculated (electronic energies, gas phase; reactants and products apart; closed-shell steps only)

# C=C1CCP(O)N1

| product | barrier (kcal/mol) | reaction energy (kcal/mol) | kind |
|---|---|---|---|
| C=C1CCP=N1.O | 63.6 ± 0.5 | 40.5 ± 0.5 | loss of water |
| C=C1CC=PN1.O | 65.8 ± 0.5 | 37.9 ± 0.5 | loss of water |
| C=C(CC)NP=O | 67.9 ± 0.5 | 3.5 ± 0.5 |  |
| CC1=NP(O)CC1 | 69.5 ± 0.5 | 0.3 ± 0.5 | [1,3] hydrogen shift |
| C=C(CC)/N=P\O | 91.3 ± 0.5 | 14.9 ± 0.5 |  |


# C=C(C#CCl)N(C)O

| product | barrier (kcal/mol) | reaction energy (kcal/mol) | kind |
|---|---|---|---|
| C/C(C#CCl)=[N+](/C)[O-] | 27.3 ± 0.6 | -9.6 ± 0.6 | [1,4] hydrogen shift |
| C=C1/C(=C(/O)Cl)N1C | 62.1 ± 2.1 | -21.1 ± 0.6 |  |
| C=NC(=C)C#CCl.O | 64.1 ± 0.6 | -23.1 ± 0.6 | loss of water |


# CC(=O)OBr.Oc1ccco1

| product | barrier (kcal/mol) | reaction energy (kcal/mol) | kind |
|---|---|---|---|
| C[C@](O)(OBr)[C@@H]1C=COC1=O | 17.8 ± 0.8 | -12.6 ± 0.8 | addition |
| C[C@]1(OBr)O[C@@]2(O)C=C[C@@H]1O2 | 26.6 ± 0.8 | 9.1 ± 0.8 | [4+2] cycloaddition |
| CC(=O)O[C@]1(O)OC=C[C@@H]1Br | 34.6 ± 2.2 | -45.0 ± 0.8 |  |
| CC(O)(OBr)Oc1ccco1 | 35.6 ± 0.8 | -0.2 ± 0.8 | addition |
| C=C(OBr)OC1(O)CC=CO1 | 46.5 ± 0.8 | 17.0 ± 0.8 | addition |
| O=C(CC1(O)C=CCO1)OBr | 51.3 ± 0.8 | -9.5 ± 0.8 | addition |


# COC(F)N=N.N=C=N/C=N/N

| product | barrier (kcal/mol) | reaction energy (kcal/mol) | kind |
|---|---|---|---|
| N=C/N=C\N(N)COC(F)N=N | 59.4 ± 2.2 | -13.1 ± 0.8 | addition |